Reactions found by calculation (electronic energies, gas phase; relative to the pair in contact; products in contact; ±0.03 eV)

CC(=O)[CH:1]1C=CC[CH2:2]1.[Br-:3] → C/C([O-])=[CH:1]\C=C/C[CH2:2][Br:3] (two become one): broken C1-C2; formed C2-Br3; Ea = 2.19 eV, ΔE = 1.47 eV

CC(=O)[CH:2]1CCC=[CH:1]1.[Br-:3] → C/C([O-])=[CH:2]\CC/C=[CH:1]\[Br:3] (two become one): broken C1-C2; formed C1-Br3; Ea = 3.08 eV, ΔE = 2.29 eV

C1=CC(C[O:1][CH3:2])CC1.[Br-:3] → C1=CC(C[O-:1])CC1.[CH3:2][Br:3] (substitution at carbon): broken O1-C2; formed C2-Br3; Ea = 1.93 eV, ΔE = 1.89 eV

C[O:2][CH2:1]C1C=CCC1.[Br-:3] → C1=CC([CH2:1][Br:3])CC1.C[O-:2] (substitution at carbon): broken C1-O2; formed C1-Br3; Ea = 2.30 eV, ΔE = 2.02 eV

C1=C[CH:1]([SH:2])CC1.[Br-:3] → C1=C[CH:1]([Br:3])CC1.[SH-:2] (substitution at carbon): broken C1-S2; formed C1-Br3; Ea = 1.46 eV, ΔE = 1.15 eV

SC1C=C[CH2:2][CH2:1]1.[Br-:3] → SC(/C=C\[CH2-:2])[CH2:1][Br:3] (two become one): broken C1-C2; formed C1-Br3; Ea = 3.27 eV, ΔE = 2.55 eV

C1=C[CH2:3][CH2:2][CH:1]1[SH:4].[Br-:5] → C(=C/[CH2:3][Br:5])/[CH:1]=[CH2:2].[SH-:4] (exchange): broken C1-S4, C2-C3; formed C3-Br5; Ea = 3.28 eV, ΔE = 2.05 eV